Loss of hydrogen fluoride, calculated (electronic energies, gas phase; products apart; closed-shell steps only; ±0.6 kcal/mol)

reaction energy in kcal/mol
- O=NC1(F)CCCO1 → F.O=NC1=CCCO1: 21.5
- O=[N+]([O-])OCC(F)F → F.O=[N+]([O-])O/C=C/F: 25.5
- CC(N)(F)CCl → C=C(N)CCl.F: 19.0
- CC#CC(CC)CF → C=C(C#CC)CC.F: 9.6
- CC(N)(F)CCl → C/C(N)=C\Cl.F: 19.9
- CC(F)C#N → C=CC#N.F: 10.2
- C=C1N(Cl)OCC1(N)F → C=C1C(=N)CON1Cl.F: 15.0
- C=C(/C=C/CC(C)F)CO → C=CC/C=C/C(=C)CO.F: 17.2
- C/C(F)=C\CF → CC#CCF.F: 26.6
- CC[C@]1(Br)[C@H](C)C[C@@H]1F → CC[C@@]1(Br)C=C[C@H]1C.F: 19.0